Easiest reactions found, calculated (electronic energies, gas phase; reactants and products apart; ±0.02 eV)

reactant: C=[N+](C)[O-].NC[SiH3]
product: CN(C)O[SiH2]CN
barrier: 0.62 eV
reaction energy: -2.25 eV

reactant: C=[N+](C)[O-].NC[SiH3]
product: CN(O)CNC[SiH3]
barrier: 0.94 eV
reaction energy: -0.78 eV

reactant: C=[N+](C)[O-].NC[SiH3]
product: C=NC.NCO[SiH3]
barrier: 1.58 eV
reaction energy: -2.57 eV

reactant: C=[N+](C)[O-].NC[SiH3]
product: C=NO.CNC[SiH3]
barrier: 2.85 eV
reaction energy: -0.21 eV

* * *

reactant: C=[N+](C)[O-].N#CCCN
product: CN1CN=C(CCN)O1
barrier: 0.65 eV
reaction energy: -0.97 eV

reactant: C=[N+](C)[O-].N#CCCN
product: CN(O)CNCCC#N
barrier: 1.11 eV
reaction energy: -0.74 eV

reactant: C=[N+](C)[O-].N#CCCN
product: C=NO.CNCCC#N
barrier: 3.01 eV
reaction energy: -0.20 eV

* * *

reactant: C=[N+](C)[O-].COCN
product: COCNCN(C)O
barrier: 1.07 eV
reaction energy: -0.65 eV

reactant: C=[N+](C)[O-].COCN
product: COC(N)CN(C)O
barrier: 2.08 eV
reaction energy: -0.97 eV

reactant: C=[N+](C)[O-].COCN
product: C=N.C=NO.COC
barrier: 3.57 eV
reaction energy: 0.77 eV